Computed reactions, easiest found (gas phase, electronic energies; relative to separate molecules; products apart, ions in contact; closed-shell steps only; from a machine-learned potential)

Reactant: BrC1=CCCO1.C[C@@H]1N[C@]1(O)F
Product: C[C@@H]1N([C@]2(Br)CCCO2)[C@]1(O)F
Barrier: 53.8 ± 0.9 kcal/mol
Reaction energy: -29.2 ± 0.8 kcal/mol

Reactant: BrC1=CCCO1.C[C@@H]1N[C@]1(O)F
Product: C[C@@H]1N[C@@]1(F)O[C@H]1CCO[C@@H]1Br
Barrier: 56.9 ± 0.8 kcal/mol
Reaction energy: -20.7 ± 0.8 kcal/mol

Reactant: BrC1=CCCO1.C[C@@H]1N[C@]1(O)F
Product: C[C@@H]1N[C@@]1(F)O[C@@H]1CCO[C@H]1Br
Barrier: 58.9 ± 0.8 kcal/mol
Reaction energy: -20.9 ± 0.8 kcal/mol

Reactant: BrC1=CCCO1.C[C@@H]1N[C@]1(O)F
Product: C[C@@H]1N([C@H]2CCO[C@@H]2Br)[C@]1(O)F
Barrier: 62.9 ± 0.9 kcal/mol
Reaction energy: -24.6 ± 0.8 kcal/mol

Reactant: CC[C@@H](C)[C@H]1CO[C@H]1Cl
Product: C=CC(C)CC.O=CCl
Barrier: 60.7 ± 0.6 kcal/mol
Reaction energy: +2.7 ± 0.6 kcal/mol

Reactant: CC[C@@H](C)[C@H]1CO[C@H]1Cl
Product: C=O.CCC(C)/C=C\Cl
Barrier: 72.1 ± 2.1 kcal/mol
Reaction energy: +13.2 ± 0.6 kcal/mol

Reactant: CC[C@@H](C)[C@H]1CO[C@H]1Cl
Product: CCC(C)C1=C[OH+]C1.[Cl-]
Barrier: 91.8 ± 0.6 kcal/mol
Reaction energy: +70.4 ± 0.6 kcal/mol

Reactant: CC[C@@H](C)[C@H]1CO[C@H]1Cl
Product: [CH]OC[C@H](CC)[C@@H](C)Cl
Barrier: 113.3 ± 0.6 kcal/mol
Reaction energy: +50.1 ± 0.6 kcal/mol